[R]C#C with formic acid (addition): computed barriers for 5 substituents R (gas phase, electronic energies; relative to separate molecules; lowest routes found; ±0.5 kcal/mol)

R = ethyl: C#CCC.O=CO → C=C(CC)OC=O

barrier, kcal/mol
C#CCC#N.O=CO → C=C(CC#N)OC=O: 31
C#CC(F)F.O=CO → C=C(OC=O)C(F)F: 31
C#CC(C)(C)C.O=CO → C=C(OC=O)C(C)(C)C: 30
C#CCl.O=CO → C=C(Cl)OC=O: 31
C#CCC.O=CO → C=C(CC)OC=O: 30